Computed reactions and their energies (gas phase, electronic energies; products apart; from a machine-learned potential, ±0.02 eV)

product, reaction energy (eV)

**CC(=O)NP(C)C**
CC(=N)OP(C)C	+0.42  ([1,3] shift of a group)
C/C(O)=N\P(C)C	+0.51  ([1,3] hydrogen shift)
C=PC.CC(=N)O	+2.01
C=C(O)NP(C)C	+1.09  ([1,3] hydrogen shift)
C=PC.CC(N)=O	+1.55
C=C=O.CP(C)N	+1.73  (loss of ketene)
C.CP(C)N=C=O	+0.43  (loss of methane)